[R]CC(=O)SC with hydroxide (hydrogen transfer between molecules): calculated barriers against R (gas phase, no zero-point energy; relative to the pair in contact; lowest routes found; from a machine-learned potential)

R = aminomethyl: CSC(=O)CCN.[OH-] → O.[CH2-]SC(=O)CCN

barrier, kcal/mol
CSC(=O)CF.[OH-] → O.[CH2-]SC(=O)CF: 1.6 ± 0.5
CSC(=O)CCF.[OH-] → O.[CH2-]SC(=O)CCF: 1.7 ± 0.6
CSC(C)=O.[OH-] → O.[CH2-]SC(C)=O: 2.1 ± 0.4
CSC(=O)CCc1ccccc1.[OH-] → O.[CH2-]SC(=O)CCc1ccccc1: 2.2 ± 0.9
CSC(=O)CC(F)(F)F.[OH-] → O.[CH2-]SC(=O)CC(F)(F)F: 3.0 ± 0.7
CSC(=O)CC(C)(C)C.[OH-] → O.[CH2-]SC(=O)CC(C)(C)C: 5.7 ± 0.7
CSC(=O)CCN.[OH-] → O.[CH2-]SC(=O)CCN: 15.1 ± 0.6